Computed activation energies (gas phase, electronic energies; ±0.6 kcal/mol)

Reactant: CCN(C)[C@@H]1C[C@@H]1N
Product: C=CC=N.CCNC
Barrier: 52.0 kcal/mol

Reactant: CCN(C)[C@@H]1C[C@@H]1N
Product: CCN(C)/C=C(/C)N
Barrier: 66.9 kcal/mol

Reactant: CCN(C)[C@@H]1C[C@@H]1N
Product: CCN(C)[C@@H]1[CH-][C@@H]1[NH3+]
Barrier: 68.7 kcal/mol

Reactant: CCN(C)[C@@H]1C[C@@H]1N
Product: CCN(C)C(C)C=N
Barrier: 90.8 kcal/mol